Easiest reactions found, calculated (gas phase, no zero-point energy; reactants and products apart; closed-shell steps only)

C/N=C1\CC1(OC)OC
  C=NC1=C(OC)C1.CO   activation energy 3.57 ± 0.03 eV; ΔE = 1.57 ± 0.03 eV  (loss of methanol)
[BH3-]N(C#[NH+])CC#N
  BN(C=N)CC#N   activation energy 0.87 ± 0.02 eV; ΔE = -1.90 ± 0.02 eV  ([1,3] hydrogen shift)
  [BH3-]N(C#[NH+])C[N+]#[C-]   activation energy 2.65 ± 0.02 eV; ΔE = 0.91 ± 0.02 eV  ([1,2] shift of a group)
  BN=C=N.CC#N   activation energy 3.01 ± 0.09 eV; ΔE = -1.24 ± 0.02 eV
Cc1n[nH]oc1=O.NP[C@@H]1N[C@@H]1O
  C/C(=N/NO)C(=O)NP[C@@H]1N[C@@H]1O   activation energy 1.82 ± 0.04 eV; ΔE = 0.06 ± 0.04 eV
CC1CCCC=C1C#N
  C=C.C=C/C(C#N)=C/C   activation energy 2.85 ± 0.03 eV; ΔE = 1.94 ± 0.03 eV  (retro-[4+2] cycloaddition)
  C=C[C@@H](C#N)[C@@H](C)C=C   activation energy 4.07 ± 0.03 eV; ΔE = 1.17 ± 0.03 eV
CC(C)CC(O)[Si](C)(C)C
  CC(C)/C=C\[Si](C)(C)C.O   activation energy 2.91 ± 0.03 eV; ΔE = 0.31 ± 0.03 eV  (loss of water)
C=C(CC)NCN
  C=N.CCC(C)=N   activation energy 2.01 ± 0.02 eV; ΔE = 0.67 ± 0.02 eV
  C=C(CC)[N-]C[NH3+]   activation energy 2.23 ± 0.02 eV; ΔE = 2.03 ± 0.02 eV  ([1,3] hydrogen shift)
  C=C(N)CC.C=N   activation energy 2.82 ± 0.02 eV; ΔE = 0.86 ± 0.02 eV
COC(C)(CCO)/C(S)=C\N
  C/C(CCO)=C(\S)C=N.CO   activation energy 1.50 ± 0.03 eV; ΔE = 0.64 ± 0.03 eV  (loss of methanol)
  C/C(CCO)=C(/S)C=N.CO   activation energy 1.62 ± 0.03 eV; ΔE = 0.61 ± 0.03 eV  (loss of methanol)
CP1=NC=[NH+]C=1[O-].O=C1COO1
  CP1=NC=[N+](C(=O)COO)C=1[O-]   activation energy 1.94 ± 0.04 eV; ΔE = -0.73 ± 0.04 eV
  CP1N=CNC1(O)OC1=COO1   activation energy 2.12 ± 0.04 eV; ΔE = 1.59 ± 0.04 eV  (addition)
C[Si](C)(C)C(O)CCl
  C[Si](C)(C)CC=O.Cl   activation energy 1.69 ± 0.02 eV; ΔE = 0.10 ± 0.02 eV  (loss of hydrogen chloride)
  CC(=O)[Si](C)(C)C.Cl   activation energy 2.27 ± 0.02 eV; ΔE = 0.32 ± 0.02 eV  (loss of hydrogen chloride)
  C=C(O)[Si](C)(C)C.Cl   activation energy 2.48 ± 0.02 eV; ΔE = 0.56 ± 0.02 eV  (loss of hydrogen chloride)
  C.C[Si]1(C)OC1CCl   activation energy 2.96 ± 0.02 eV; ΔE = 0.65 ± 0.02 eV  (loss of methane)
  C[Si](C)(C)/C=C/Cl.O   activation energy 3.08 ± 0.02 eV; ΔE = 0.40 ± 0.02 eV  (loss of water)
  C=[Si](C)C.OCCCl   activation energy 4.06 ± 0.03 eV; ΔE = 2.21 ± 0.02 eV
  C[Si](C)(C)C(=O)CCl.[H][H]   activation energy 4.06 ± 0.02 eV; ΔE = 1.20 ± 0.02 eV  (loss of hydrogen)
  CCl.C[Si](C)(C)C=O   activation energy 4.95 ± 0.02 eV; ΔE = 0.94 ± 0.02 eV  (loss of chloromethane)
C[Si](C)(C)C(O)Cc1ccc(F)cc1
  C[Si](C)(C)C=O.Cc1ccc(F)cc1   activation energy 3.93 ± 0.04 eV; ΔE = 0.84 ± 0.04 eV
C=C(C(C)=N)P(NS)SC
  C=S.CC(=N)/C(C)=P/NS   activation energy 1.74 ± 0.03 eV; ΔE = 1.65 ± 0.03 eV
  CSP1NSCC1C(C)=N   activation energy 2.06 ± 0.03 eV; ΔE = -0.76 ± 0.03 eV
  C/C(N)=C1/CCSP1NS   activation energy 2.25 ± 0.03 eV; ΔE = -0.83 ± 0.03 eV
  CC(=N)C1CCSP1NS   activation energy 3.51 ± 0.03 eV; ΔE = -0.90 ± 0.03 eV
  C=CP(NS)SC.CC#N   activation energy 4.06 ± 0.03 eV; ΔE = 0.39 ± 0.03 eV
  C.C=C(C#N)P(NS)SC   activation energy 4.42 ± 0.03 eV; ΔE = 0.26 ± 0.03 eV  (loss of methane)
C#CC(F)N=C
  C#N.C=C=CF   activation energy 1.96 ± 0.02 eV; ΔE = 0.23 ± 0.02 eV  (loss of hydrogen cyanide)
  C#C[CH-][N+]#C.F   activation energy 2.36 ± 0.02 eV; ΔE = 1.97 ± 0.02 eV  (loss of hydrogen fluoride)
  C=NC=C=CF   activation energy 2.89 ± 0.02 eV; ΔE = 0.12 ± 0.02 eV  ([1,3] shift of a group)
  FC1=CCN=C1   activation energy 3.02 ± 0.02 eV; ΔE = -1.68 ± 0.02 eV
  FC1=NCC=C1   activation energy 3.11 ± 0.02 eV; ΔE = -2.03 ± 0.02 eV
  C#C[C-](F)[NH+]=C   activation energy 3.12 ± 0.02 eV; ΔE = 1.18 ± 0.02 eV  ([1,2] hydrogen shift)